Easiest reactions found, calculated (gas phase, electronic energies; products apart; ±0.6 kcal/mol)

reactant: C=C[C@H](CO)O[C@H](F)Br
product: O=CF.OC/C=C\CBr
reaction energy: -2 kcal/mol
barrier: 35 kcal/mol

reactant: C=C[C@H](CO)O[C@H](F)Br
product: C/C=C\CO.O=C(F)Br
reaction energy: -1 kcal/mol
barrier: 47 kcal/mol

reactant: C=C[C@H](CO)O[C@H](F)Br
product: C/C=C\OC(F)Br.C=O
reaction energy: 20 kcal/mol
barrier: 50 kcal/mol

reactant: C=C[C@H](CO)O[C@H](F)Br
product: C[C@@H]1OC[C@@H]1O[C@H](F)Br
reaction energy: 8 kcal/mol
barrier: 72 kcal/mol

reactant: C=C[C@H](CO)O[C@H](F)Br
product: F[C@H](Br)O[C@@H]1CCOC1
reaction energy: -10 kcal/mol
barrier: 72 kcal/mol